Easiest reactions found, calculated (electronic energies, gas phase; reactants and products apart; ±3 kJ/mol)

reactant: C=C1OCC[BH-]1/[NH+]=C(\S)C(C)S
product: CC1=[O+]CC[BH-]1NC(=S)C(C)S
barrier: 36 kJ/mol
reaction energy: -56 kJ/mol


reactant: C/C=C(\Br)C(C)(C)CN
product: C=N.CCC(Br)=C(C)C
barrier: 223 kJ/mol
reaction energy: 96 kJ/mol

reactant: C/C=C(\Br)C(C)(C)CN
product: C[C@@H](N)[C@]1(Br)CC1(C)C
barrier: 321 kJ/mol
reaction energy: 24 kJ/mol

reactant: C/C=C(\Br)C(C)(C)CN
product: C/C=C(\Br)CC(C)(C)N
barrier: 425 kJ/mol
reaction energy: -8 kJ/mol

reactant: C/C=C(\Br)C(C)(C)CN
product: C/C=C(\Br)C(C)C.C=N
barrier: 425 kJ/mol
reaction energy: 95 kJ/mol


reactant: Br.C=CC(=O)CC(C)(C)C
product: CC(C)(C)C/C(O)=C/CBr
barrier: 26 kJ/mol
reaction energy: -52 kJ/mol

reactant: Br.C=CC(=O)CC(C)(C)C
product: CC(Br)C(=O)CC(C)(C)C
barrier: 149 kJ/mol
reaction energy: -89 kJ/mol

reactant: Br.C=CC(=O)CC(C)(C)C
product: CC(C)(C)CC(=O)CCBr
barrier: 155 kJ/mol
reaction energy: -87 kJ/mol

reactant: Br.C=CC(=O)CC(C)(C)C
product: C=C.CC(C)(C)CC(=O)Br
barrier: 188 kJ/mol
reaction energy: -1 kJ/mol